[1,5] shift of a group, calculated (electronic energies, gas phase; closed-shell steps only; machine-learned potential, ±0.6 kcal/mol)

(barrier, reaction energy; kcal/mol)
N=C/N=C1\SN1CN>>NC/N=c1\nc[nH]s1  27.0  -31.5
C=C1OC(Cl)N=C1C>>Cc1ncoc1CCl  43.1  -10.8
C=CN/C(Br)=N\C(C)=O>>C=CO/C(C)=N\C(=N)Br  47.8  +16.9
CC1CC=CC=C1OCl>>CC1C=CC(OCl)=CC1  66.3  +2.2
CC1=NC(O)=C(F)C(C)(C)N1>>CC1=C(F)C(O)=NC(C)(C)N1  66.8  0.0
C=C=C1C=NCC1C>>C=N/C=C1/C(=C)C1C  74.3  +35.8